Easiest reactions found, calculated (gas phase, electronic energies; products apart; ±0.7 kcal/mol)

CC/C(O)=C(\OC)C(N)OC

| product | reaction energy (kcal/mol) | barrier (kcal/mol) |
|---|---|---|
| CCC(=O)[C@@H](OC)[C@H](N)OC | -8 | 49 |
| CC.COC(=C=O)C(N)OC | 29 | 95 |

CCOC(=O)C(=O)CSO

| product | reaction energy (kcal/mol) | barrier (kcal/mol) |
|---|---|---|
| CCOC1(O)OSCC1=O | 8 | 43 |
| CCO.O=C1CSOC1=O | 20 | 50 |
| CCOC(=O)C(=O)C=S.O | 8 | 51 |
| C=C.O=C(O)C(=O)CSO | 19 | 53 |